Calculated reactions, lowest barriers found (gas phase, electronic energies; products apart)

CC(=N)C(C)(C)OC(Br)=C=O

| product | barrier (kJ/mol) | reaction energy (kJ/mol) | kind |
|---|---|---|---|
| CC(C)=C(C)NC(=O)C(=O)Br | 83 ± 3 | -193 ± 3 | [3,3] sigmatropic shift |
| C=C(C)C(C)=N.O=CC(=O)Br | 128 ± 3 | -40 ± 3 |  |
| CC1(C)OC(Br)(C=O)CC1=N | 210 ± 9 | -151 ± 3 |  |
| C=C(C)C(C)=N.O=C=C(O)Br | 237 ± 3 | +84 ± 3 |  |